Calculated reaction energies (electronic energies, gas phase; reactants and products apart; machine-learned potential, ±0.03 eV)

product, reaction energy (eV)

# CCO[C@H]1C(CF)=C[C@@]1(C)N
CCO/C=C(/C=C(/C)N)CF	-0.63  (ring opening)
CC1(N)C=C(CF)C1.CC=O	0.31  (loss of acetaldehyde)
CCOC1C(C)=C/C1=C/F.N	0.79  (loss of ammonia)
C=C.C[C@@]1(N)C=C(CF)[C@@H]1O	0.72  (loss of ethylene)
C=C1C=C(CF)C1OCC.N	0.85  (loss of ammonia)

* * *

# C=NCC1NO1.Clc1ccco1
ClC1=CC[C@H](C/N=C/[C@@H]2NO2)O1	-0.53  (addition)
ClC1=CC[C@H](C/N=C\[C@H]2NO2)O1	-0.36  (addition)
Cl[C@H]1OC=C[C@@H]1C/N=C/[C@H]1NO1	-0.62  (addition)